Isomers by computed energy, eV (gas phase, electronic energies; best shapes found; from a machine-learned potential, ±0.02 eV)

isomer,energy
CCC1(CC)SS1,0.00
C/C=C(\CC)SS,0.20
CCC(=S)C(C)S,0.24